[1,3] shift of a group, calculated (gas phase, no zero-point energy; closed-shell steps only; from a machine-learned potential)

barrier, reaction energy in kcal/mol
CO/C(CCO)=C(/F)Cl | CC(F)(Cl)C(=O)CCO | 73.8 ± 0.7 | -32.6 ± 0.6
C=COC(C)[SiH2]C | C[SiH2]C(C)CC=O | 64.7 ± 2.1 | -19.2 ± 0.5
COCN=C=S | C=NC(=S)OC | 56.1 ± 0.4 | 6.3 ± 0.4
C=C1[SiH2]N1C(=O)OCC | C=C1N=C(OCC)O[SiH2]1 | 23.3 ± 0.6 | -33.8 ± 0.6
CSCN=C=S | C=NC(=S)SC | 52.4 ± 0.4 | 12.8 ± 0.4
O=C=N[Si]1(F)CS1 | N#CO[Si]1(F)CS1 | 62.8 ± 0.7 | 24.6 ± 0.5
O=C(Cl)C1(P)CC1 | PC1=C(Cl)OCC1 | 54.7 ± 0.5 | 3.6 ± 0.5
COC1=CCC(=O)S1 | CC1CC(=O)SC1=O | 70.3 ± 2.1 | -27.9 ± 0.6
CN=C=C(C)C(C)O | C/C=C(C)\C(O)=N/C | 58.2 ± 0.6 | -20.3 ± 0.6
N#COC(=O)C(=O)ON1CC1 | O=C=NC(=O)C(=O)ON1CC1 | 41.2 ± 0.8 | -29.2 ± 0.8
CC#CC(S)(Cl)OC | COC(S)=C=C(C)Cl | 31.8 ± 0.6 | -4.7 ± 0.6
CC(=O)/N=C(\F)OC(=O)F | CC(=O)N(C(=O)F)C(=O)F | 21.8 ± 0.7 | -19.5 ± 0.7
O/C=N/C[Si](F)(Br)NO | C=N[C@H](O)[Si@](F)(Br)NO | 74.4 ± 0.6 | 16.5 ± 0.6
OCOC1=C=C(F)OCC1 | O=C1CCOC(F)=C1CO | 41.6 ± 0.7 | -50.2 ± 0.7
C#CCOCCl | C=C=COCCl | 73.3 ± 0.5 | 1.1 ± 0.4